Calculated reactions, lowest barriers found (gas phase, electronic energies; reactants and products apart; closed-shell steps only; machine-learned potential)

Reactions of C/C=C/NBS.C/N=C1/CNO1

| product | barrier (kcal/mol) | reaction energy (kcal/mol) |
|---|---|---|
| CN[C@@]1([C@@H](C)/C=N\BS)CNO1 | 40 ± 1 | -4 ± 1 |

Reactions of [N-]=[N+]=Cc1ccc(F)cc1

| product | barrier (kcal/mol) | reaction energy (kcal/mol) |
|---|---|---|
| FC1=CC2N=NC=C2C=C1 | 37 ± 1 | 21 ± 1 |

Reactions of CCCPC.CNSCC=O

| product | barrier (kcal/mol) | reaction energy (kcal/mol) |
|---|---|---|
| CCCP(C)C=O.CNSC | 61 ± 1 | -2 ± 1 |
| CNSCC(O)CCCPC | 78 ± 1 | -16 ± 1 |

Reactions of C=C=c1ooooc1=C.Fc1no[nH]on1F

| product | barrier (kcal/mol) | reaction energy (kcal/mol) |
|---|---|---|
| C=C1c2ooooc2CC2(F)N(F)ONON12 | 27 ± 1 | -58 ± 1 |

Reactions of CCC(O)(O)O/C(C)=N/C

| product | barrier (kcal/mol) | reaction energy (kcal/mol) |
|---|---|---|
| CCC(=O)O.CNC(C)=O | 11 ± 1 | -13 ± 1 |
| C.CCC(=O)O.CN=C=O | 79 ± 1 | 3 ± 1 |
| C/N=C(\C)OC(=O)O.CC | 92 ± 1 | 4 ± 1 |

Reactions of CN1SBC(C)(C)CS1

| product | barrier (kcal/mol) | reaction energy (kcal/mol) |
|---|---|---|
| C/N=S1\CC(C)(C)BS1 | 44 ± 2 | 12 ± 1 |
| BSN(C)SCC(=C)C | 47 ± 1 | 30 ± 1 |
| C[N+]#S1=[B-](S)C(C)(C)C1 | 68 ± 1 | 28 ± 1 |

Reactions of C=NNCC=O.CNB(C)C=O

| product | barrier (kcal/mol) | reaction energy (kcal/mol) |
|---|---|---|
| C=NN/C=C/OC(O)B(C)NC | 31 ± 1 | -2 ± 1 |
| C=NNCC(O)N(C)B(C)C=O | 52 ± 1 | -8 ± 1 |
| CB(C=O)N(C)CNNCC=O | 72 ± 1 | -1 ± 1 |

Reactions of CO/C=C\C(S)C=O

| product | barrier (kcal/mol) | reaction energy (kcal/mol) |
|---|---|---|
| CO/C=C\[C@@H]1S[C@@H]1O | 39 ± 1 | 5 ± 1 |
| COC[C@@H]1S[C@H]1C=O | 60 ± 1 | -3 ± 1 |
| COC1CC(S)=CO1 | 64 ± 1 | -9 ± 1 |
| CO[C@@H]1[C@@H](S)[C@@H]1C=O | 76 ± 1 | 7 ± 1 |
| CO/C=C\CC(=O)S | 91 ± 1 | -12 ± 1 |

Reactions of CC(C)CC(=O)C(=N)O

| product | barrier (kcal/mol) | reaction energy (kcal/mol) |
|---|---|---|
| CC(C)CC(=O)C(N)=O | 37 ± 1 | -13 ± 1 |
| CC(C)CC1(O)N=C1O | 55 ± 1 | 36 ± 1 |
| CC(C)CC(=O)N[C]O | 64 ± 1 | 25 ± 1 |
| CC(C)C.N=C=O.[C-]#[O+] | 71 ± 1 | 7 ± 1 |

Reactions of C=CCC(=N)N=C

| product | barrier (kcal/mol) | reaction energy (kcal/mol) |
|---|---|---|
| C=CCCN=C=N | 41 ± 1 | -4 ± 1 |
| C=CC.C=NC#N | 49 ± 1 | 16 ± 1 |
| C=CCC#N.C=N | 60 ± 1 | 8 ± 1 |
| N=C1C=CCCN1 | 60 ± 1 | -27 ± 1 |
| C=C=C.CN=C=N | 69 ± 1 | 32 ± 1 |
| C=NC1=NC(C)C1 | 87 ± 1 | 6 ± 1 |
| C=NC1=NCCC1 | 89 ± 1 | -15 ± 1 |

Reactions of C/N=C(\C)C(C)C(C)=O

| product | barrier (kcal/mol) | reaction energy (kcal/mol) |
|---|---|---|
| C=C(O)C(C)/C(C)=N/C | 69 ± 1 | 12 ± 1 |
| C=N[C@@]1(C)[C@H](C)[C@]1(C)O | 70 ± 1 | 24 ± 1 |
| C.C/N=C(\C)C(C)=C=O | 88 ± 1 | 22 ± 1 |

Reactions of CN/C(C(Br)=C=O)=C(\C)O

| product | barrier (kcal/mol) | reaction energy (kcal/mol) |
|---|---|---|
| CN/C(C(C)=O)=C(\Br)C=O | 31 ± 1 | -21 ± 1 |
| CNC1(C(C)=O)C(O)=C1Br | 44 ± 1 | 26 ± 1 |
| C.C=C(O)C(=N)C(Br)=C=O | 72 ± 2 | 2 ± 1 |
| C=C=C(NC)C(Br)=C=O.O | 85 ± 1 | 30 ± 1 |